Loss of hydrogen, calculated (gas phase, electronic energies; products apart; closed-shell steps only; ±2 kJ/mol)

(barrier, reaction energy; kJ/mol)
[BH3-][OH+]B(O)C(C)Cl | BOB(O)C(C)Cl.[H][H] | 135 | -28
C[C@]1(CN)[SiH2][C@@]1(O)CN | CC1(C(=O)CN)C[NH2+][SiH-]1.[H][H] | 174 | 26
CC[C@]1([C@H](C)N)[BH2-][OH+]1 | CC[C@]1([C@H](C)N)BO1.[H][H] | 186 | 56
C=C(F)C1N=NCO1 | C=C(F)c1nnco1.[H][H] | 225 | 29
CO/C(C)=C(\P)S | C=C(OC)C(P)=S.[H][H] | 234 | 138
C/C=C(/O)N([SiH3])CCl | OC1=CC[SiH2]N1CCl.[H][H] | 296 | 43
CNC#CCF | CN=C=C=CF.[H][H] | 361 | 143
FC1(NP)CCCC1 | FC1(N=P)CCCC1.[H][H] | 380 | 159
NC(=S)CO | NC(=S)C=O.[H][H] | 383 | 104
NC(=S)CCO | NC(=S)CC=O.[H][H] | 383 | 110
CC(C)(CO)C(F)F | CC(C)(C=O)C(F)F.[H][H] | 388 | 112
CNC(C)C(O)O | C/N=C(/C)C(O)O.[H][H] | 459 | 146